Calculated relative energies of isomers, kcal/mol (gas phase, no zero-point energy; best shapes found)

| isomer | energy |
|---|---|
| CC(=O)CC(N)NC(C)=O | 0.0 |
| CC1=N[C@@H](N)C[C@@](C)(O)O1 | 9.3 ± 0.7 |
| C=C(O)NC(N)CC(C)=O | 23.8 ± 0.7 |

| isomer | energy |
|---|---|
| CS(=O)(=O)CC(N)N=O | 0.0 |
| CS(=O)CC(N)ON=O | 13.9 ± 0.6 |
| CS(=O)CC(N)[N+](=O)[O-] | 14.4 ± 0.6 |
| CON([O-])C(N)C[S+]=O | 49.3 ± 2.2 |